Isomers by computed energy, kcal/mol (gas phase, no zero-point energy; best shapes found; from a machine-learned potential, ±0.6 kcal/mol)

N=C(CCO)C(N)CO < N/C(CO)=C(/N)CCO < N[C@H](CCO)[C@]1(N)CO1 < N/C(CO)=C(/[NH3+])[CH-]CO
0.0, 5.4, 15.1, 55.9